Isomers, calculated energies in kcal/mol (gas phase, electronic energies; best shapes found; from a machine-learned potential, ±0.6 kcal/mol)

| isomer | energy |
|---|---|
| C=C=C/C(=C\O[SiH3])CCl | 0.0 |
| C=C=CC([SiH3])(C=O)CCl | 17.9 |
| C#C/C=C(/CCl)C(O)[SiH3] | 30.4 |
| C#CCO/C=C(/[SiH3])CCl | 36.9 |

---

| isomer | energy |
|---|---|
| CC1(/C=N/O)COC1 | 0.0 |
| CC1(/C=[NH+]/[O-])COC1 | 13.3 |
| CC1(CN=O)COC1 | 15.7 |